Calculated reactions, lowest barriers found (gas phase, electronic energies; products apart)

**CC(=O)/C=C/OCC(C)(C)C**

| product | barrier (kcal/mol) | reaction energy (kcal/mol) | kind |
|---|---|---|---|
| CC1=CC(OCC(C)(C)C)O1 | 39.5 ± 0.5 | 25.6 ± 0.4 | ring closure (ring of 4) |
| C=C(O)/C=C/OCC(C)(C)C | 67.6 ± 0.5 | 13.9 ± 0.5 | [1,3] hydrogen shift |
| CC(O)=C=COCC(C)(C)C | 69.1 ± 0.4 | 28.1 ± 0.5 | [1,3] hydrogen shift |
| CC(=O)C(C=O)CC(C)(C)C | 74.8 ± 2.0 | -9.4 ± 0.4 | [1,3] shift of a group |
| C=C(C)C.C=CC(C)=O.C=O | 100.2 ± 0.4 | 43.1 ± 0.5 |  |


**OCCCO/C=C\Cl**

| product | barrier (kcal/mol) | reaction energy (kcal/mol) | kind |
|---|---|---|---|
| C=CCO.O=CCCl | 50.9 ± 0.6 | 10.1 ± 0.6 |  |
| ClC1COCCCO1 | 71.6 ± 0.6 | -11.5 ± 0.6 |  |
| C=O.CCO/C=C\Cl | 96.6 ± 0.6 | 19.7 ± 0.6 | loss of formaldehyde |